Dissociation, calculated (gas phase, electronic energies; products in contact; closed-shell steps only)

(barrier, reaction energy; kcal/mol)
- FC(CCl)OOS → O=[SH+].[O-]C(F)CCl: 8 ± 2, 6 ± 2
- CC/C(=C/CBr)NC → C=C/C(CC)=[NH+]/C.[Br-]: 8 ± 1, 2 ± 1
- CNC(N)(/N=C/N)SCO → CN/C(N)=N/C=[NH2+].OC[S-]: 11 ± 1, 8 ± 1
- N=NCOON[SiH2]C(N)=S → N=NC[O-].NC(=S)[SiH2][NH+]=O: 13 ± 1, -9 ± 1
- CCNC(Br)CN → CC/[NH+]=C/CN.[Br-]: 16 ± 1, 7 ± 1
- COC[S+]1CC1S(C)(=O)=O → C=[O+]C.CS(=O)(=O)C1CS1: 26 ± 1, 2 ± 1
- NN(SS)C1(N)CC1 → NC1(N=[NH2+])CC1.[S-]S: 39 ± 2, 35 ± 2
- SC(S)Br → SC=[SH+].[Br-]: 45 ± 1, 29 ± 1
- CNN(CN)C(C)N → C=[NH2+].CN[N-]C(C)N: 61 ± 2, 59 ± 2